Computed activation energies (gas phase, electronic energies; relative to separate molecules; closed-shell steps only; from a machine-learned potential)

Reactions of C=NC1=C(Br)C1F
→ C=N[C]/C(Br)=C/F: activation energy 20.9 ± 0.5 kcal/mol
→ C=N[C]/C(Br)=C\F: activation energy 29.2 ± 0.5 kcal/mol
→ C=NC1(F)C=C1Br: activation energy 37.4 ± 0.5 kcal/mol
→ FC/N=C1C=C\1Br: activation energy 48.1 ± 0.5 kcal/mol
→ F/C=C(\Br)C1=NC1: activation energy 63.0 ± 0.5 kcal/mol
→ C/N=C1C(F)=C\1Br: activation energy 70.6 ± 0.5 kcal/mol

* * *

Reactions of C[C@@H](Cl)[C@@H](N)O[SiH3]
→ CC(Cl)C=N.O[SiH3]: activation energy 46.0 ± 0.5 kcal/mol
→ C/C(Cl)=C\N.O[SiH3]: activation energy 54.2 ± 0.5 kcal/mol
→ C=CC(N)O[SiH3].Cl: activation energy 56.8 ± 0.5 kcal/mol
→ NC(CCCl)O[SiH3]: activation energy 71.4 ± 0.5 kcal/mol
→ CC(Cl)(CN)O[SiH3]: activation energy 86.3 ± 0.5 kcal/mol

* * *

Reactions of N#C[S+]([BH2-]/C(F)=C/CS)C1CO1
→ N#C[S+]([BH2-]/C(F)=C/CS)CC=O: activation energy 47.9 ± 0.9 kcal/mol
→ N#C[S+]([BH2-]C(F)C1CS1)C1CO1: activation energy 60.5 ± 0.8 kcal/mol

* * *

Reactions of CC[C@@H](F)[C@@]1(F)C=NO1
→ C#N.CCC(F)C(=O)F: activation energy 34.1 ± 2.1 kcal/mol
→ CCC(F)/C(F)=C\N=O: activation energy 34.8 ± 0.7 kcal/mol
→ C/C=C/C1(F)C=NO1.F: activation energy 66.9 ± 0.6 kcal/mol

* * *

Reactions of CC/C(O[B-](F)(F)F)=[O+]/C
→ CCC(F)(OC)OB(F)F: activation energy 30.1 ± 0.7 kcal/mol
→ CCC(=O)OB(F)F.CF: activation energy 63.9 ± 0.8 kcal/mol
→ CO.F[B-](F)(F)[O+]=C1CC1: activation energy 99.1 ± 0.7 kcal/mol
→ CCOC.FB(F)F.[C-]#[O+]: activation energy 108.7 ± 0.7 kcal/mol

* * *

Reactions of CC1=C(C)C(CCC=S)C1
→ CC1=C[C@@H]2CCCS[C@]12C: activation energy 26.2 ± 0.7 kcal/mol
→ C=C(C)/C(C)=C/CCC=S: activation energy 37.1 ± 0.7 kcal/mol
→ C=C(C)/C(C)=C\CCC=S: activation energy 42.1 ± 0.7 kcal/mol

* * *

Reactions of S[C@H]1[C@H]2CCC[C@@H]12
→ SC1=CCCCC1: activation energy 65.3 ± 2.1 kcal/mol

* * *

Reactions of C=C1OC12CC2.Nc1ncsc(=O)n1
→ N=c1ncsc(=O)n1CC1OC12CC2: activation energy 41.7 ± 1.0 kcal/mol
→ C=C1O[C@@]12C[C@H]2[C@H]1N=C(N)NC(=O)S1: activation energy 61.6 ± 1.0 kcal/mol

* * *

Reactions of C1=C[C@H]2P[C@@H]12.S=C1C[C-]2[S+]3OC123
→ C1=C(S[C@@H]2C[C@H]3P[C@H]32)[C@@]23O[S+]2[C-]13: activation energy 31.4 ± 0.9 kcal/mol

* * *

Reactions of CC1=CC(C)NC1
→ C=C/C=C(/C)CN: activation energy 67.3 ± 0.5 kcal/mol
→ C[C@@]12CN[C@]1(C)C2: activation energy 69.4 ± 0.6 kcal/mol
→ C[C@@H]1[C@H]2N[C@H](C)[C@@H]12: activation energy 70.6 ± 0.5 kcal/mol
→ C.Cc1cc[nH]c1: activation energy 78.1 ± 0.5 kcal/mol
→ C=C(C)C/N=C\C: activation energy 90.2 ± 0.5 kcal/mol

* * *

Reactions of C=C(C)/C(=C\C)C(C)C
→ C=CC(=C(C)C)C(C)C: activation energy 38.6 ± 0.4 kcal/mol
→ CC1=C(C(C)C)C(C)C1: activation energy 45.4 ± 0.4 kcal/mol
→ C.C=C=C(C=C)C(C)C: activation energy 91.0 ± 0.4 kcal/mol

* * *

Reactions of COP(CN)C(C)Br
→ COP(Br)C(C)CN: activation energy 52.8 ± 0.6 kcal/mol
→ Br.C=CP(CN)OC: activation energy 53.2 ± 0.6 kcal/mol
→ CO[PH]1(C(C)Br)CN1: activation energy 64.5 ± 0.6 kcal/mol
→ C=O.CC(Br)PCN: activation energy 83.2 ± 0.6 kcal/mol